Isomers by computed energy, kJ/mol (gas phase, electronic energies; best shapes found)

OC1=C(Cl)CC=CC1 < O=C1CC[C@@H]2C[C@]12Cl < OC1=CC[C@@H]2C[C@]12Cl < O[C@@]12C[C@@H]1C=C[C@H]2Cl < O[C@@]12C[C@@H]1C=C[C@@H]2Cl < C/C=C\CC(Cl)=C=O
0, 24 ± 2, 70 ± 2, 78 ± 2, 83 ± 2, 118 ± 2

---

C#C[C@@]1(C)CNC[C@@H]1O < C=C1N2C[C@H](O)[C@]1(C)C2 < C=C=C(C)CNCC=O < C#CC(C)(C=O)CNC < C#CC(C)CNCC=O < C#CC(C)([CH-][OH2+])CN=C
0, 20 ± 3, 22 ± 3, 34 ± 3, 35 ± 3, 354 ± 3

---

C=C/N=C/O < N=CCC=O < C=C/N=C\O < OC1CC=N1 < OC1=[NH+][CH-]C1
0, 4 ± 1, 12 ± 1, 71 ± 1, 237 ± 2

---

CC(CBr)C(=O)F ≈ CC(C)(Br)C(=O)F < CC(C)(F)C(=O)Br < C=C(C)C(O)(F)Br
0, 0, 29 ± 2, 82 ± 2

---

O=C=CC(=S)Cl < O=C=C(Cl)C=S < O=C(Cl)C1=CS1 < O=C1[C@@H]2S[C@]12Cl
0, 47 ± 2, 140 ± 2, 180 ± 2

---

C[SiH](C)OC#N < CC[SiH2]OC#N < N=C1C[SiH2]CO1 < C[SiH2]/N=C1\CO1 < C[SiH2]COC#N
0, 66 ± 2, 159 ± 2, 204 ± 2, 217 ± 2

---

CC1(P(O)[SiH3])CS1 < O/P=C(/C[SiH3])CS < C=C(CS)P(O)[SiH3] < OP([SiH3])C1(S)CC1 < C=CC[SH+]P([O-])[SiH3]
0, 6 ± 2, 23 ± 2, 38 ± 2, 92 ± 2

---

C=NC(=C)/C(Cl)=C(/C)N < C=NC(=C)C(Cl)C(C)=N < CC(=N)C(Cl)C1=NCC1 < C=[N+]=C(C)C(Cl)C(=C)[NH-]
0, 4 ± 3, 11 ± 3, 208 ± 9

---

CCC(C)(C)CC(=O)O < C[C@@H]1O[C@H](O)CC1(C)C < CC1(C)C[C@@H](O)C[C@@H]1O < CC(O)C(C)(C)CC=O < CC(O)C(C)(C)/C=C\O
0, 65 ± 2, 81 ± 2, 102 ± 2, 128 ± 2

---

C[C@@H]1C=C[C@](C)(Cl)N1C < C=C1[C@@H](Cl)C[C@@H](C)N1C < C=CCC(Cl)/C(C)=N/C
0, 6 ± 3, 63 ± 3